[R]C1=CC(=O)C=CC1=O with phosphaethene ([4+2] cycloaddition): computed barriers against R (gas phase, no zero-point energy; relative to separate molecules; lowest routes found)

R = methylsulfinyl: C=P.CS(=O)C1=CC(=O)C=CC1=O → CS(=O)C1=CC(=O)C2C=C1OPC2

| R | barrier (kJ/mol) | reaction energy (kJ/mol) |
|---|---|---|
| isopropyl | 138 ± 4 | 43 ± 4 |
| methylsulfinyl | 139 ± 9 | 47 ± 4 |
| methyl | 135 ± 9 | 45 ± 3 |
| dihydroxyboryl | 144 ± 4 | 63 ± 4 |
| acetoxy | 132 ± 9 | 42 ± 4 |
| amino | 143 ± 3 | 49 ± 3 |
| mercapto | 137 ± 9 | 48 ± 3 |
| ethyl | 134 ± 9 | 44 ± 4 |
| phenyl | 134 ± 10 | 34 ± 5 |
| phenoxy | 135 ± 5 | 38 ± 5 |
| methylthio | 141 ± 4 | 58 ± 4 |